Computed reactions and barriers (electronic energies, gas phase; products apart; machine-learned potential, ±0.7 kcal/mol)

CC[C:1](C(=N)C(=O)O)([NH2:2])[OH:3]>>CC[C:1](C(=N)C(=O)O)=[O:3].[NH3:2]
broken C1–N2, O3–H4; formed N2–H4
reaction energy 10.7 kcal/mol   Ea = 37.3 kcal/mol

CCC(N)(C(=N)[C:2](=O)[OH:3])[OH:1]>>CCC1(N)C(=N)[C:2](=O)[O:1]1.[OH2:3]
broken O1–H4, C2–O3; formed O1–C2, O3–H4
reaction energy 19.8 kcal/mol   Ea = 58.8 kcal/mol

CCC(O)(C(=N)[C:2](O)=[O:3])[NH2:1]>>CCC1(O)C(=N)[C:2](O)([OH:3])[NH:1]1
broken N1–H4; formed N1–C2, O3–H4
reaction energy 24.8 kcal/mol   Ea = 61.9 kcal/mol

CC[C:1](C(=N)C(=O)O)([NH2:2])[OH:3]>>CC[C:1](C(=N)C(=O)O)=[NH:2].[OH2:3]
broken C1–O3, N2–H4; formed O3–H4
reaction energy 13.9 kcal/mol   Ea = 62.5 kcal/mol

CC[C:1](N)([OH:2])[C:3](=N)C(=O)O>>CC[C:1](N)=[O:2].N=[CH:3]C(=O)O
broken C1–C3, O2–H4; formed C3–H4
reaction energy 0.3 kcal/mol   Ea = 69.7 kcal/mol

C[CH2:1][C:2](O)(C(=N)C(=O)O)[NH2:3]>>C[CH3:1].N=C(C(=O)O)[C:2](O)=[NH:3]
broken C1–C2, N3–H4; formed C1–H4
reaction energy 12.7 kcal/mol   Ea = 100.2 kcal/mol